Addition, calculated (gas phase, no zero-point energy; relative to separate molecules; closed-shell steps only)

(barrier, reaction energy; kJ/mol)
C=CO.O/C=C/S → C[C@@H](O)[C@H](O)C=S: 89 ± 2, -100 ± 2
Br.O/C=C/B(O)O → OB(O)CC(O)Br: 95 ± 2, -68 ± 2
C=CC(=C)OC.N/C=C\O → C=C[C@@](C)(OC)[C@@H](N)C=O: 95 ± 3, -98 ± 3
C=P.CC(C)(C)/C=C\O → CPO/C=C\C(C)(C)C: 121 ± 3, -150 ± 3
COC(=O)/C=C\O.[N-]=[N+]=N → COC(O)(/C=C\O)N=[N+]=[N-]: 136 ± 3, 54 ± 3
Br.O/C=C\CO → OCC(Br)CO: 145 ± 2, -72 ± 2
CC(=O)O/C=C/O.NO → CC(O)(NO)O/C=C/O: 162 ± 3, -11 ± 3
C=CO.O/C=C/CF → CC(O)O/C=C/CF: 176 ± 2, -91 ± 2
N#C/C=C/O.Oc1ccccc1 → N#C[C@@H](CO)[C@@H]1C=CC=CC1=O: 182 ± 4, -7 ± 4
N/C=C\O.c1cc[nH]c1 → N/C=C\OC1C=CCN1: 217 ± 3, 37 ± 3
CO/C=C/O.[SiH4] → COCC(O)[SiH3]: 238 ± 2, -112 ± 2
O=C/C=C\O.c1ccncc1 → O=C=C[C@@H](O)[C@H]1CC=CC=N1: 242 ± 4, 34 ± 3
CN(C)C.O/C=C/F → CN(C)CC(O)CF: 246 ± 9, -128 ± 2
C=CO.CCO → CC(O)CCO: 371 ± 1, -102 ± 1
CS.NC/C=C\O → NCCC(O)CS: 407 ± 2, -91 ± 2